Calculated start, saddle point and product (gas phase, no zero-point energy; machine-learned potential, ±0.03 eV)

COC/[N+](C)=C\C(F)F → C=O.C=[N+](C)CC(F)F (loss of formaldehyde)

Reactant (Å):
C -0.54 1.28 -0.16
N -0.88 0.08 0.11
C -1.97 -0.21 1.06
C 0.53 1.70 -1.15
F 0.10 2.87 -1.65
F 1.66 1.92 -0.45
H -1.05 2.09 0.35
H -1.55 -0.74 1.91
H -2.70 -0.83 0.56
H -2.43 0.72 1.38
H 0.72 1.00 -1.96
C -0.24 -1.14 -0.52
O 1.09 -0.95 -0.75
C 1.92 -1.18 0.40
H -0.45 -1.96 0.17
H -0.75 -1.29 -1.47
H 1.70 -0.46 1.19
H 2.94 -1.03 0.07
H 1.78 -2.19 0.76

Transition state (Å), 1.57 eV above it:
C 0.08 0.90 0.19
N -0.86 -0.07 -0.08
C -1.78 -0.41 1.00
C 0.70 1.65 -0.99
F -0.22 2.52 -1.43
F 1.77 2.32 -0.53
H -0.22 1.59 0.97
H -1.27 -0.86 1.86
H -2.53 -1.10 0.62
H -2.29 0.50 1.32
H 1.01 1.01 -1.82
C -0.41 -1.12 -0.92
O 1.04 -1.40 -0.66
C 1.52 -1.06 0.49
H -0.98 -2.03 -0.76
H -0.38 -0.85 -1.97
H 1.08 0.35 0.66
H 2.60 -0.92 0.50
H 1.00 -1.35 1.40

Product (Å), at -0.16 eV:
C -0.14 1.26 0.13
N -1.08 0.15 -0.05
C -1.66 -0.36 1.20
C 0.77 1.52 -1.05
F 0.04 1.97 -2.10
F 1.62 2.49 -0.68
H -0.71 2.16 0.35
H -0.85 -0.78 1.78
H -2.40 -1.12 0.97
H -2.12 0.47 1.72
H 1.34 0.65 -1.36
C -1.39 -0.36 -1.18
O 1.34 -1.32 0.40
C 2.27 -2.07 0.61
H -2.09 -1.18 -1.21
H -0.96 0.03 -2.09
H 0.48 1.00 0.99
H 3.03 -2.27 -0.15
H 2.38 -2.58 1.58

Bond lengths, start to saddle to product (Å; atoms in order): C12–O13 1.36, 1.50, 3.30; C14–H17 1.09, 1.49, 3.58; C1–H17 3.13, 1.24, 1.09